Retro-[2+2] cycloaddition, calculated (electronic energies, gas phase; closed-shell steps only; machine-learned potential)

(barrier; kcal/mol)
- CC1(F)OCN1O → C/C(F)=N\O.C=O: 54.8 ± 0.5
- CC1(F)OCN1O → C/C(F)=N/O.C=O: 49.5 ± 0.5
- CSS[C@@H]1C[C@@H](Cl)S1 → C=CSSC.S=CCl: 53.4 ± 2.1
- CC1(CCl)COC1=N → C=O.CC(=C=N)CCl: 63.8 ± 0.6
- C[C@@H]1O[C@](O)(F)[C@H]1O → CC=O.O/C=C(\O)F: 67.5 ± 0.6
- CC1(F)OCN1O → C=NO.CC(=O)F: 44.4 ± 0.5
- O=C1CNC12CC2 → C=C=O.N=C1CC1: 60.3 ± 0.5
- C=C(Cl)C1CON1C → C=C(Cl)/C=N/C.C=O: 36.9 ± 2.1
- SCC1(S)COP1 → C=O.P=C(S)CS: 64.1 ± 0.5
- CC1SCC1(C)C → C=C(C)C.CC=S: 64.7 ± 2.1
- C/C=C1\C(=O)OC1(C)C → CC=C=C(C)C.O=C=O: 46.4 ± 0.4
- CSSC1CN(C)C1=O → C=CSSC.CN=C=O: 61.6 ± 0.6